Easiest reactions found, calculated (electronic energies, gas phase; products apart, ions in contact; closed-shell steps only; ±0.6 kcal/mol)

reaction, barrier, reaction energy (kcal/mol)
CC(C)C(C)(S)CS >> C=C(CS)C(C)C.S  63  +20
CC(C)C(C)(S)CS >> C/C(=C\S)C(C)C.S  64  +18
CC(C)C(C)(S)CS >> C/C(=C/S)C(C)C.S  64  +18
CC(C)C(C)(S)CS >> CC(C)=C(C)CS.S  65  +19
CC(C)C(C)(S)CS >> CC(=S)CS.CCC  72  +19
CC(C)C(C)(S)CS >> CC(=S)C(C)C.CS  75  +19
CC(C)C(C)(S)CS >> C=S.CC(C)C(C)S  80  +28
CC(C)C(C)(S)CS >> CC(S)C(C)(C)CS  84  +1
CC(C)C(C)(S)CS >> CCC(S)(S)C(C)C  88  +3
CC(C)C(C)(S)CS >> CC(C)CC(C)(S)S  90  +2
C=C=CC(OC)C(C)(C)C >> C=C/C=C/C(C)(C)C.C=O  46  -4
C=C=CC(OC)C(C)(C)C >> C=C(/C=C/C(C)(C)C)OC  59  -19
CC(=O)NCC(=O)/C=C(\C)[O-] >> CC(=O)CC(=O)C/N=C(/C)[O-]  32  +17
CC(=O)NCC(=O)/C=C(\C)[O-] >> CC(=O)[C@@H]1C(=O)CN[C@@]1(C)[O-]  41  +36
CC(=O)NCC(=O)/C=C(\C)[O-] >> CC(=O)C/C([O-])=C/NC(C)=O  68  +13
CC(=O)NCC(=O)/C=C(\C)[O-] >> CC(=N)[O-].CC(=O)C1CC1=O  72  +60